Computed reactant, transition state and product (gas phase, no zero-point energy; ±6 kJ/mol)

CN(Cl)CC(C)(C)C → C/N=C/C(C)(C)C.Cl (loss of hydrogen chloride)

Reactant (Å):
C -0.896 2.100 -1.807
N 0.096 1.262 -1.137
Cl 1.476 2.286 -0.803
C -0.427 0.717 0.125
C 0.150 -0.648 0.506
C -0.189 -1.661 -0.584
C 1.663 -0.598 0.703
C -0.516 -1.061 1.818
H -1.268 2.910 -1.171
H -1.724 1.453 -2.091
H -0.455 2.523 -2.704
H -0.297 1.436 0.940
H -1.502 0.590 -0.029
H 0.213 -1.338 -1.543
H 0.234 -2.636 -0.343
H -1.271 -1.778 -0.685
H 2.019 -1.567 1.055
H 2.174 -0.367 -0.231
H 1.943 0.156 1.438
H -1.602 -1.092 1.713
H -0.272 -0.364 2.620
H -0.179 -2.053 2.119

Transition state (Å), 211 kJ/mol above it:
C -0.747 2.028 -1.918
N 0.113 1.140 -1.182
Cl 1.215 2.950 0.279
C -0.434 0.637 -0.033
C 0.107 -0.702 0.468
C -0.370 -1.796 -0.488
C 1.630 -0.678 0.520
C -0.467 -0.944 1.861
H -1.435 2.587 -1.281
H -1.338 1.366 -2.567
H -0.160 2.694 -2.539
H 0.026 1.497 0.651
H -1.520 0.772 0.068
H 0.033 -1.630 -1.488
H -0.031 -2.774 -0.140
H -1.458 -1.819 -0.551
H 1.998 -1.646 0.864
H 2.051 -0.474 -0.462
H 1.986 0.092 1.204
H -1.558 -0.939 1.846
H -0.129 -0.179 2.561
H -0.140 -1.914 2.237

Product (Å), at -101 kJ/mol:
C -0.854 2.391 -1.385
N -0.090 1.343 -0.730
Cl 2.734 2.443 -0.929
C -0.715 0.342 -0.268
C -0.073 -0.819 0.433
C -0.441 -2.087 -0.345
C 1.438 -0.675 0.518
C -0.679 -0.897 1.838
H -1.924 2.171 -1.414
H -0.480 2.517 -2.400
H -0.688 3.330 -0.859
H 1.553 1.849 -0.776
H -1.807 0.284 -0.369
H -0.021 -2.063 -1.351
H -0.045 -2.962 0.171
H -1.523 -2.202 -0.426
H 1.858 -1.551 1.011
H 1.885 -0.590 -0.472
H 1.722 0.209 1.086
H -1.765 -0.998 1.795
H -0.440 -0.003 2.413
H -0.279 -1.761 2.367

Changing bonds at start, saddle and product (Å; atoms numbered as listed): N2–Cl3 1.75, 2.57, 3.04; C4–H12 1.10, 1.19, 2.77; Cl3–H12 2.63, 1.91, 1.33